Calculated reactions, lowest barriers found (electronic energies, gas phase; products apart, ions in contact; ±0.7 kcal/mol)

reaction, barrier, reaction energy (kcal/mol)
CC(=O)OC/N=C/N(C)C>>C=NC(OC(C)=O)N(C)C,29.5,10.5
CC(=O)OC/N=C/N(C)C>>C=C1OCNC(N(C)C)O1,50.9,27.9
CC(=O)OC/N=C/N(C)C>>CC=O.CN(C)/C=N/C=O,72.6,19.1
CC(=O)OC/N=C/N(C)C>>C=C=O.CN(C)/C=N/CO,75.0,40.6
CC(=O)OC/N=C/N(C)C>>C/N=C/N(C)COC(C)=O,75.7,-0.5
CC(=O)OC/N=C/N(C)C>>C=NC[N+](=C)C.CC(=O)[O-],96.7,42.5